Easiest calculated reactions found for CC(=N)c1ccc(C)cc1, by partner (electronic energies, gas phase; relative to separate molecules; closed-shell steps only; ±0.9 kcal/mol)

| partner | products | barrier (kcal/mol) | reaction energy (kcal/mol) |
|---|---|---|---|
| formonitrile oxide | Cc1ccc(C2(C)NC=NO2)cc1 | 11.9 | -39.5 |
| phosphaethene | CC(=N)C1=C[C@@H]2PC[C@H]1C=C2C | 16.7 | -11.5 |
| hydrazoic acid | CC(=N)[C@@]12C=CC(C)=C[C@@H]1NN=N2 | 35.5 | +9.1 |
| borane | BC1C=C(C(C)=N)CC=C1C | 35.8 | -2.3 |
| phosphine | Cc1ccc(C(C)NP)cc1 | 60.4 | -15.4 |